Calculated reactions, lowest barriers found (gas phase, no zero-point energy; relative to separate molecules; products apart, ions in contact; closed-shell steps only)

# CC#CN(C)C(=S)/C=C\C
* CC=C=C=S.CC=C=NC, barrier 307 ± 3 kJ/mol, ΔE 145 ± 3 kJ/mol

# C=C/C(N)=C/C(C)(O)F
* C=CC(=N)/C=C(/C)O.F, barrier 113 ± 3 kJ/mol, ΔE 29 ± 3 kJ/mol  (loss of hydrogen fluoride)
* C=C/C(N)=C/C(C)=O.F, barrier 124 ± 3 kJ/mol, ΔE 1 ± 3 kJ/mol  (loss of hydrogen fluoride)
* C=CC(=N)/C=C(\C)F.O, barrier 189 ± 3 kJ/mol, ΔE 89 ± 3 kJ/mol  (loss of water)
* C[C@](O)(F)[C@H]1CC=C1N, barrier 192 ± 3 kJ/mol, ΔE 32 ± 3 kJ/mol  (ring closure (ring of 4))
* C=CC(N)(O)/C=C(\C)F, barrier 301 ± 3 kJ/mol, ΔE 65 ± 3 kJ/mol  ([1,3] shift of a group)
* CC(=O)[C@H]1C(=N)[C@H]1C.F, barrier 303 ± 3 kJ/mol, ΔE 126 ± 3 kJ/mol  (loss of hydrogen fluoride)
* C.C=C/C(N)=C/C(=O)F, barrier 306 ± 3 kJ/mol, ΔE -21 ± 3 kJ/mol  (loss of methane)
* C/C=C(/N)[C@H]1C[C@@]1(O)F, barrier 327 ± 3 kJ/mol, ΔE 83 ± 3 kJ/mol

# N=C(S)C(CO)CCBr
* NC(=S)C(CO)CCBr, barrier 113 ± 3 kJ/mol, ΔE -62 ± 3 kJ/mol  ([1,3] hydrogen shift)
* C=O.N/C(S)=C\CCBr, barrier 183 ± 3 kJ/mol, ΔE 100 ± 3 kJ/mol  (loss of formaldehyde)
* C=CBr.N/C(S)=C/CO, barrier 262 ± 3 kJ/mol, ΔE 135 ± 3 kJ/mol
* C=C(CCBr)C(=N)S.O, barrier 301 ± 3 kJ/mol, ΔE 46 ± 3 kJ/mol  (loss of water)
* N=C=S.OCCCCBr, barrier 343 ± 3 kJ/mol, ΔE 23 ± 3 kJ/mol
* N#CC(CO)CCBr.S, barrier 425 ± 9 kJ/mol, ΔE 18 ± 3 kJ/mol  (loss of hydrogen sulfide)

# CC(C)C1CNCO1
* C=NCC(O)C(C)C, barrier 257 ± 2 kJ/mol, ΔE 29 ± 2 kJ/mol
* CC(C)=CCNCO, barrier 300 ± 2 kJ/mol, ΔE 41 ± 2 kJ/mol
* CC(C)/C=C\NCO, barrier 349 ± 2 kJ/mol, ΔE 33 ± 2 kJ/mol
* CC(C)/C=C/NCO, barrier 362 ± 2 kJ/mol, ΔE 26 ± 2 kJ/mol
* CC(C)CCNC=O, barrier 377 ± 9 kJ/mol, ΔE -74 ± 2 kJ/mol

# CCc1ccsn1
* CCC1=NS[C]C1, barrier 293 ± 2 kJ/mol, ΔE 227 ± 2 kJ/mol  ([1,2] hydrogen shift)
* C/C=C1\C=CSN1, barrier 330 ± 2 kJ/mol, ΔE 124 ± 2 kJ/mol  ([1,3] hydrogen shift)
* CCC1=CC#[SH]=N1, barrier 356 ± 2 kJ/mol, ΔE 315 ± 2 kJ/mol  ([1,2] hydrogen shift)
* CCN=C=CC=S, barrier 375 ± 2 kJ/mol, ΔE 166 ± 2 kJ/mol
* C=CSN=C=CC, barrier 534 ± 2 kJ/mol, ΔE 229 ± 2 kJ/mol

# C=C(C)C(=O)C1(CC)CCC1
* CCC1(C(O)=C2CC2)CCC1, barrier 291 ± 9 kJ/mol, ΔE 122 ± 2 kJ/mol
* CC1CCCC2(CCC2)C1=O, barrier 384 ± 2 kJ/mol, ΔE -82 ± 2 kJ/mol

# CCO/C(C)=C(/C)NOC
* C=O.CCOC(C)C(C)=N, barrier 101 ± 3 kJ/mol, ΔE -114 ± 3 kJ/mol  (loss of formaldehyde)
* CC.CO/N=C(\C)C(C)=O, barrier 216 ± 9 kJ/mol, ΔE -65 ± 3 kJ/mol  (loss of ethane)
* CCOC(C)/C(C)=N/OC, barrier 315 ± 3 kJ/mol, ΔE -56 ± 3 kJ/mol

# OC1=C(C#CCF)CC=C1
* OC1=CCC=C1C#CCF, barrier 137 ± 3 kJ/mol, ΔE 17 ± 3 kJ/mol  ([1,5] hydrogen shift)
* O=C1C=CCC1=C=CCF, barrier 148 ± 3 kJ/mol, ΔE -33 ± 3 kJ/mol  ([1,5] hydrogen shift)
* OC1=CC=CC1C#CCF, barrier 163 ± 3 kJ/mol, ΔE 46 ± 3 kJ/mol  ([1,5] hydrogen shift)
* OC1C=CCC1=C=C=CF, barrier 341 ± 3 kJ/mol, ΔE 93 ± 3 kJ/mol  ([1,5] hydrogen shift)
* OC1=CC=CC1=C=CCF, barrier 350 ± 9 kJ/mol, ΔE 14 ± 3 kJ/mol  ([1,7] hydrogen shift)

# CCC(C)=C=NC(N)Cl
* CCC(C)=C=NC=N.Cl, barrier 91 ± 3 kJ/mol, ΔE 56 ± 3 kJ/mol  (loss of hydrogen chloride)
* CCC(C)C#N.N=CCl, barrier 134 ± 3 kJ/mol, ΔE -41 ± 3 kJ/mol
* CC[C@](C)(C#N)[C@@H](N)Cl, barrier 209 ± 9 kJ/mol, ΔE -126 ± 3 kJ/mol  ([1,3] shift of a group)
* CC/C(C)=C(/Cl)NC=N, barrier 247 ± 3 kJ/mol, ΔE -54 ± 3 kJ/mol

# C/C(O)=C(\CP)C(C)SCS
* C/C=C(/CP)C(C)=O.SCS, barrier 158 ± 3 kJ/mol, ΔE 60 ± 3 kJ/mol
* C/C=C(\CP)C(C)O.S=CS, barrier 173 ± 3 kJ/mol, ΔE 86 ± 3 kJ/mol
* C/C(O)=C(\CP)C(C)S.C=S, barrier 197 ± 3 kJ/mol, ΔE 120 ± 3 kJ/mol
* C[C@H]1SCS[C@](C)(O)[C@@H]1CP, barrier 208 ± 3 kJ/mol, ΔE -59 ± 3 kJ/mol
* C[C@H]1SCS[C@@](C)(O)[C@H]1CP, barrier 220 ± 3 kJ/mol, ΔE -57 ± 3 kJ/mol
* C=C([C@@H](C)O)[C@H](C)SCSP, barrier 251 ± 9 kJ/mol, ΔE -14 ± 3 kJ/mol
* C.CC(=O)/C(=C\SCS)CP, barrier 286 ± 3 kJ/mol, ΔE 41 ± 3 kJ/mol  (loss of methane)
* C=C=C(CP)C(C)SCS.O, barrier 355 ± 3 kJ/mol, ΔE 127 ± 3 kJ/mol  (loss of water)

# NCC(O)S.N[C@H]1O[C@@]1(O)S
* NCC(O)[SH+]C(N)C(=O)O.[SH-], barrier 82 ± 3 kJ/mol, ΔE 11 ± 3 kJ/mol

# CC(CS)=C1CCC1
* CC1(C2CCC2)CS1, barrier 223 ± 2 kJ/mol, ΔE -18 ± 2 kJ/mol